Computed activation energies (gas phase, no zero-point energy; closed-shell steps only; from a machine-learned potential, ±0.03 eV)

product, barrier (eV)

# FC(F)(F)OCSSCCCl
C=CSSCOC(F)(F)F.Cl	2.71  (loss of hydrogen chloride)
C=C.FC(F)(F)OCSSCl	2.86  (loss of ethylene)
C=CCl.FC(F)(F)OCSS	2.86
FC(F)(F)OC=S.SCCCl	3.10
FC(F)(F)OCS.S=CCCl	3.15